Computed reactions and their energies (gas phase, no zero-point energy; relative to separate molecules; machine-learned potential, ±4 kJ/mol)

Start: C#[N+][O-].O=C1C=C(c2cccs2)C(=O)N1

| product | reaction energy (kJ/mol) | kind |
|---|---|---|
| O=C1NC(=O)[C@]2(c3cccs3)C=NO[C@H]12 | -148 | [3+2] cycloaddition |
| O=C1C=C(C2=C[C@H]3ON=C[C@H]3S2)C(=O)N1 | -105 | [3+2] cycloaddition |